Isomers, calculated energies in kcal/mol (gas phase, no zero-point energy; best shapes found; from a machine-learned potential)

C=C/C=C(/C)C#CC(C)F  0.0
CC(C#CC(C)F)=C1CC1  20.6 ± 0.7
C=C1CC(C(C)F)=C=C1C  28.7 ± 2.1
CC(=C=CC(C)F)C1=CC1  32.6 ± 0.7